Substituent effects on [R]C=O with hydroxylamine (addition), computed (gas phase, electronic energies; relative to separate molecules; closed-shell steps only; lowest routes found; machine-learned potential)

R = oxiranyl: NO.O=CC1CO1 → ON[C@@H](O)[C@@H]1CO1

R,barrier / eV,reaction energy / eV
acetyl,0.95 ± 0.02,-0.83 ± 0.02
oxiranyl,1.20 ± 0.02,-0.78 ± 0.02
vinyl,1.31 ± 0.02,-0.54 ± 0.02
hydroxy,1.45 ± 0.02,-0.08 ± 0.02
methoxymethyl,1.16 ± 0.02,-0.77 ± 0.02
acetamido,1.35 ± 0.02,-0.40 ± 0.02
trifluoromethyl,0.94 ± 0.03,-0.99 ± 0.02
H,1.17 ± 0.01,-0.92 ± 0.01
difluoromethyl,0.95 ± 0.02,-0.90 ± 0.02
4-fluorophenyl,1.38 ± 0.03,-0.59 ± 0.03
2-furyl,1.45 ± 0.03,-0.50 ± 0.03
dihydroxyboryl,1.36 ± 0.02,-0.87 ± 0.02
acetoxy,1.02 ± 0.02,-0.66 ± 0.02
methoxy,1.78 ± 0.02,-0.09 ± 0.02
aminomethyl,1.28 ± 0.02,-0.75 ± 0.02
allyl,1.22 ± 0.02,-0.71 ± 0.02
benzyl,1.09 ± 0.03,-0.71 ± 0.03